Easiest reactions found, calculated (gas phase, no zero-point energy; reactants and products apart; closed-shell steps only)

Start: C=C(C)C(=C=O)/C(C)=C(\C)O

| product | barrier (kcal/mol) | reaction energy (kcal/mol) |
|---|---|---|
| C=C(O)/C(C)=C(\C=O)C(=C)C | 41 ± 1 | 5 ± 1 |
| CC1=C2C(=O)[C@]2(C)[C@@](C)(O)C1 | 68 ± 1 | 33 ± 1 |
| C=C(O)/C(C)=C(/C=O)C(=C)C | 71 ± 1 | 7 ± 1 |

* * *

Start: C#CCC(F)=S

| product | barrier (kcal/mol) | reaction energy (kcal/mol) |
|---|---|---|
| Fc1cccs1 | 52 ± 1 | -40 ± 1 |
| C#C/C=C(\F)S | 58 ± 1 | 6 ± 1 |
| FC1C=C=CS1 | 62 ± 1 | 32 ± 2 |
| C#CC=C=S.F | 62 ± 1 | 18 ± 1 |
| C#C/C=C(/F)S | 62 ± 1 | 4 ± 1 |
| C=C=CC(F)=S | 68 ± 1 | -6 ± 1 |

* * *

Start: CCOC1(C)COC=N1

| product | barrier (kcal/mol) | reaction energy (kcal/mol) |
|---|---|---|
| CC1=NCOC1.CC=O | 49 ± 1 | 15 ± 1 |
| C=C.CC1(O)COC=N1 | 72 ± 1 | 17 ± 1 |
| CCO/C(CC)=N/C=O | 74 ± 1 | -8 ± 1 |
| [C-]#[N+]C(C)(CO)OCC | 76 ± 1 | 22 ± 1 |
| C[C@H]1O[C@]2(C)CO[C@H]1N2 | 91 ± 1 | -1 ± 1 |

* * *

Start: CC/N=C(/O)CCC(C)S

| product | barrier (kcal/mol) | reaction energy (kcal/mol) |
|---|---|---|
| CCNC(=O)CCC(C)S | 32 ± 1 | -15 ± 1 |

* * *

Start: C=C=C(CNC)C(N)N

| product | barrier (kcal/mol) | reaction energy (kcal/mol) |
|---|---|---|
| CC#CCNC.N=CN | 49 ± 1 | 9 ± 1 |
| C=C=C(C=N)CNC.N | 61 ± 1 | 11 ± 1 |
| C=C=CCNC.N=CN | 62 ± 1 | 12 ± 1 |

* * *

Start: C=C(Br)OCF.CC1C=NN=C1

| product | barrier (kcal/mol) | reaction energy (kcal/mol) |
|---|---|---|
| C=C(Br)OCF.CC1[C]NN=C1 | 66 ± 1 | 27 ± 1 |

* * *

Start: C[C@]1(S)CC[C@@H](N)[C@@H]1N

| product | barrier (kcal/mol) | reaction energy (kcal/mol) |
|---|---|---|
| CC1(S)CCC=C1N.N | 69 ± 1 | 9 ± 1 |
| CC(=S)CCC(N)CN | 70 ± 1 | 14 ± 1 |
| CC[C@@H](N)[C@H](N)C(C)=S | 73 ± 1 | 13 ± 1 |
| C[C@]1(S)CC=C[C@@H]1N.N | 74 ± 1 | 17 ± 1 |

* * *

Start: CCCC(Br)(C=O)CO

| product | barrier (kcal/mol) | reaction energy (kcal/mol) |
|---|---|---|
| C=O.CCC/C(Br)=C/O | 45 ± 1 | 28 ± 1 |
| Br.CCC/C(C=O)=C/O | 57 ± 1 | 8 ± 1 |
| CCC[C@]1(Br)CO[C@H]1O | 57 ± 1 | 12 ± 1 |
| C=CC.O/C=C(/Br)CO | 65 ± 1 | 35 ± 1 |
| C=O.CCCC(Br)C=O | 96 ± 1 | 23 ± 1 |

* * *

Start: CC(=O)OC(=O)C(=N)NN

| product | barrier (kcal/mol) | reaction energy (kcal/mol) |
|---|---|---|
| CC(=O)N/C(=[NH+]\N)C(=O)[O-] | 35 ± 1 | -6 ± 1 |
| CC(=O)OC(=O)C#N.NN | 91 ± 1 | 28 ± 1 |

* * *

Start: CC1(CCS)CCO1

| product | barrier (kcal/mol) | reaction energy (kcal/mol) |
|---|---|---|
| C=C(C)CCS.C=O | 56 ± 1 | 13 ± 1 |
| C/C(=C\CS)CCO | 61 ± 1 | -7 ± 1 |
| C=C(CCO)CCS | 62 ± 1 | -4 ± 1 |
| C=C.CC(=O)CCS | 64 ± 1 | 3 ± 1 |
| C=CC1(C)CCO1.S | 73 ± 1 | 21 ± 1 |

* * *

Start: CC#CPCN.CC(CN)SO

| product | barrier (kcal/mol) | reaction energy (kcal/mol) |
|---|---|---|
| C/C=C(/OSC(C)CN)PCN | 61 ± 1 | -18 ± 1 |
| C/C(=C\NCC(C)SO)PCN | 91 ± 2 | -26 ± 1 |

* * *

Start: C=C(/C(C)=C(/C)N)C(C)C

| product | barrier (kcal/mol) | reaction energy (kcal/mol) |
|---|---|---|
| CC(=N)/C(C)=C(/C)C(C)C | 62 ± 1 | -1 ± 1 |
| CC(=N)[C@]1(C)C[C@H]1C(C)C | 74 ± 2 | 3 ± 1 |
| C=C=C(C)C(C)=N.CCC | 84 ± 1 | 29 ± 1 |